Retro-[2+2] cycloaddition, calculated (electronic energies, gas phase; products apart; closed-shell steps only; machine-learned potential)

(barrier, reaction energy; kcal/mol)
CCC1(C#N)CCS1>>C=C.CCC(=S)C#N  61.1 ± 2.1  +29.1 ± 0.6
CC1(N)OCC1(Br)Br>>C=C(Br)Br.CC(N)=O  46.9 ± 0.6  -5.6 ± 0.6
C[C@H]1CC[C@]1(C=O)CS>>C=C(C=O)CS.C=CC  78.4 ± 2.1  +19.5 ± 0.6
CCO[C@H]1OP(C)[C@H]1C>>C/C=P/C.CCOC=O  55.3 ± 0.7  +16.1 ± 0.6
CN[C@H]1N[C@H](C)O1>>CC=O.CNC=N  26.0 ± 0.5  -4.1 ± 0.5
CP[C@]1(N(C)C)C[C@H](ON)O1>>C=C(PC)N(C)C.NOC=O  22.1 ± 0.8  -4.1 ± 0.8
CC1=CC(C)(C=O)O1>>C#CC.CC(=O)C=O  72.0 ± 0.3  +20.1 ± 0.3
CCC1(CSC)COC1=O>>C=C(CC)CSC.O=C=O  44.9 ± 0.7  -14.3 ± 0.7
C[C@H](Br)P1CC[C@@H]1O>>C=C.CC(Br)/P=C\O  63.4 ± 2.1  +27.0 ± 0.6
C=C(C(N)O)N1CCO1>>C=NC(=C)C(N)O.C=O  31.9 ± 2.1  -23.7 ± 0.7